Isomers, calculated energies in kcal/mol (electronic energies, gas phase; best shapes found; machine-learned potential)

N#CCCC=C=O < C=C=NC(=O)C=C < C#C/N=C(\O)C=C
0.0, 19.9 ± 0.5, 30.6 ± 0.5

CC(N)Cn1cc(F)c(O)n1 < C[C@@H]1CN2NC(=O)[C@@H](F)[C@@H]2N1 < CC(N)Cn1cc(F)c(=O)[nH]1 < C[C@@H](N)C[N+]1=C[C@H](F)C([O-])=N1
0.0, 2.9 ± 0.8, 6.7 ± 0.8, 22.4 ± 0.8

O=CCCc1ccncc1 < O[C@@H]1CC=C2C=CN=C[C@H]21 < C1=COC2CN=CC=C2C1 < C1=N[C@@H]2C=C3CC[C@@H]2O[C@@H]13 < O=CCCC1=C=CN=CC1
0.0, 22.6 ± 0.7, 29.2 ± 0.7, 74.2 ± 0.8, 75.5 ± 0.7

CSCC(C=O)NC(C)=O < CSC[C@@H]1N=C(C)O[C@@H]1O < CSCC(C=O)/N=C(/C)O < C=C1N[C@@H](CSC)[C@@H](O)O1
0.0, 5.0 ± 0.7, 13.9 ± 0.7, 19.8 ± 0.7

C/C(=C/O)C(N)=O < CC(C=O)C(N)=O < C/C(=C\O)C(N)=O < C/C(C=O)=C(/N)O < CC(C=O)C(=N)O
0.0, 3.4 ± 0.5, 8.9 ± 0.5, 11.9 ± 0.5, 17.0 ± 0.5

CC(=O)C1=C(SS)CCC1C < C#CC(SS)(C(C)=O)C(C)C < C=C1S(=S)C1(C(C)=O)C(C)C < C#C[C@@]1(C(C)C)SS[C@]1(C)O < C#CC(SS)(C(=C)O)C(C)C
0.0, 35.9 ± 0.8, 41.2 ± 0.8, 44.6 ± 0.8, 47.8 ± 0.8

CCC(C=O)Oc1ccccc1 < CC/C=C/OC1C=CC=CC1=O < CCC1(C=O)OC12C=CCC=C2
0.0, 32.0 ± 0.5, 33.3 ± 0.5

C#CCC/C(C=O)=C/O < C#CCCC(C=O)C=O < O=C[C@@H]1CCC2=CO[C@H]21 < O=CC1CC=C=COC1 < O=C[C@@H]1CC=C=C[C@@H]1O < O=C[C@@H]1CC=C=C[C@H]1O
0.0, 5.3 ± 0.4, 11.8 ± 0.4, 18.8 ± 0.4, 19.8 ± 0.4, 20.2 ± 0.4

NC(=O)C(C=O)Cc1cccs1 < O=C[C@@H]1C[C@@]2(CC=CS2)NC1=O < N/C(O)=C(\C=O)Cc1cccs1 < O=C[C@@H]1C[C@H]2SC=C[C@@H]2NC1=O < N=C(O)C(C=O)Cc1cccs1 < N=C1O[C@@H]2C=CS[C@H]2C[C@@H]1C=O < C=C1SC=CC1O/C(N)=C\C=O
0.0, 6.5 ± 0.8, 7.0 ± 0.8, 11.8 ± 0.8, 13.7 ± 0.8, 30.1 ± 0.8, 47.4 ± 0.8

O=C1CO[C@]23N[C@@]2(N1)OCS3 < N[C@]12OCS[C@]13OCC(=O)N32 < [NH2+]=C1N=C(O/C=C/[O-])SCO1 < N[C@@]12N[C@]1(OC=C=O)SCO2
0.0, 6.5 ± 0.8, 30.3 ± 0.8, 41.3 ± 0.8